Loss of hydrogen sulfide, calculated reaction energy (gas phase, no zero-point energy; products apart; closed-shell steps only; ±2 kJ/mol)

(reaction energy; kJ/mol)
C[C@@H](CN)[C@@](C)(N)S | C/C(N)=C(/C)CN.S | +73
C=C1CC(S)NCC1=O | C=C1C=CNCC1=O.S | +46
CC(=C=CO)NCS | C=NC(C)=C=CO.S | +92
C/C=C(/S)CS | C=CC(=C)S.S | +83
CCC(S)=C=C(CC)CBr | C/C=C(/C#CCC)CBr.S | +86
COP(C)C(C)C(=O)S | COP(C)C(C)=C=O.S | +106
CC(C)(S)C1CS1 | C=C(C)C1CS1.S | +94
CCC(=C=CS)C(C)N | C#C/C(=C\C)C(C)N.S | +77
C[C@@H]1N[C@@]1(S)C(=O)F | CC1N=C1C(=O)F.S | +136
C=C(S)C(O)O | C=C(O)C=O.S | +40